Lowest calculated barriers found (gas phase, electronic energies; products in contact)

# CC(O)([OH2+])CCCl

| product | barrier (kcal/mol) | reaction energy (kcal/mol) | kind |
|---|---|---|---|
| CC(=[OH+])CCCl.O | 1.2 ± 0.5 | -4.6 ± 0.5 | dissociation |
| CC(O)=[OH+].CCCl | 72.4 ± 0.5 | -3.7 ± 0.5 |  |

# CC(O)([OH2+])Cc1cccs1

| product | barrier (kcal/mol) | reaction energy (kcal/mol) | kind |
|---|---|---|---|
| CC(O)(O)Cc1ccc[sH+]1 | 11.1 ± 0.7 | 8.5 ± 0.7 | [1,5] hydrogen shift |
| CC(=[OH+])Cc1cccs1.O | 21.5 ± 0.7 | -9.0 ± 0.7 | loss of water |

# CC(O)([OH2+])CF

| product | barrier (kcal/mol) | reaction energy (kcal/mol) | kind |
|---|---|---|---|
| CC(=[OH+])CF.O | 21.5 ± 0.4 | -7.9 ± 0.4 | loss of water |
| CC(O)=[OH+].CF | 86.5 ± 0.4 | 0.4 ± 0.5 | loss of fluoromethane |

# CC(O)([OH2+])CBr

| product | barrier (kcal/mol) | reaction energy (kcal/mol) | kind |
|---|---|---|---|
| CC(=[OH+])CBr.O | 1.7 ± 0.4 | -6.8 ± 0.4 | dissociation |
| Br.CCC(O)=[OH+] | 43.5 ± 0.5 | -14.2 ± 0.4 | loss of hydrogen bromide |
| C/C([OH2+])=C/Br.O | 85.2 ± 0.4 | 4.9 ± 0.4 | loss of water |

# CSCC(C)(O)[OH2+]

| product | barrier (kcal/mol) | reaction energy (kcal/mol) | kind |
|---|---|---|---|
| CSCC(C)=[OH+].O | 2.3 ± 0.5 | -8.0 ± 0.5 | dissociation |
| C[SH+]CC(C)(O)O | 3.5 ± 0.5 | -3.7 ± 0.5 | [1,4] hydrogen shift |

# CC(O)([OH2+])CO

| product | barrier (kcal/mol) | reaction energy (kcal/mol) | kind |
|---|---|---|---|
| CC(O)(O)C[OH2+] | 3.1 ± 0.2 | 1.1 ± 0.2 | [1,4] hydrogen shift |
| CC(=[OH+])CO.O | 22.2 ± 0.2 | -8.2 ± 0.2 | loss of water |
| CC(O)=[OH+].CO | 71.0 ± 0.2 | -6.5 ± 0.2 | loss of methanol |